Isomers, calculated energies in kJ/mol (gas phase, no zero-point energy; best shapes found; machine-learned potential)

| isomer | energy |
|---|---|
| C=C/C=N\C(=C\[SiH3])C(C)=O | 0 |
| CC(=C=C[SiH3])OCCC#N | 60 ± 3 |
| C=C1OC[C@@H]2N[C@@H]2/C1=C/[SiH3] | 80 ± 3 |
| CC(=C=C[SiH3])OCC1C=N1 | 245 ± 3 |

---

| isomer | energy |
|---|---|
| N#C/C=P\N=C=C=S | 0 |
| N#C/C=P\C1=NC1=S | 17 ± 9 |
| S=C1N=C=CP2N=C12 | 50 ± 9 |

---

| isomer | energy |
|---|---|
| COC1COC=[NH+][BH-]1C | 0 |
| COC1C[OH+][B-]1(C)C=N | 64 ± 3 |
| CO[C@@H]1CO[C@@H](N)B1C | 82 ± 3 |
| CO/C(CO)=[B-](\C)C=[NH2+] | 113 ± 3 |
| C/B=C(/COCN)OC | 234 ± 3 |

---

| isomer | energy |
|---|---|
| C=COC#CNB(C)O | 0 |
| C=CC([O-])=C=[N+](O)BC | 303 ± 3 |
| C=COC=C=[N+]1O[BH-]1C | 336 ± 3 |
| C=COC#CN(O)BC | 364 ± 3 |
| C=COC=C=[N+]([O-])BC | 415 ± 3 |